Calculated relative energies of isomers, kcal/mol (gas phase, electronic energies; best shapes found; ±0.6 kcal/mol)

| isomer | energy |
|---|---|
| Oc1[c-][nH+]c[nH]1 | 0.0 |
| N=CNC#CO | 16.8 |
| NC1NC1=C=O | 16.9 |
| N=C[NH+]=C=C[O-] | 21.5 |

---

| isomer | energy |
|---|---|
| O=C1CC=CNC1O | 0.0 |
| O=C1C[C@H]2CN[C@@H]1O2 | 5.0 |
| N=CCCC(=O)C=O | 9.6 |
| N/C=C\CC(=O)C=O | 10.7 |
| N=C[C@H]1CC(=O)[C@@H]1O | 19.9 |
| O[C@H]1N2C=CC[C@]12O | 26.2 |